Loss of carbon dioxide: 6 computed examples (gas phase, electronic energies; products apart; closed-shell steps only)

barrier, reaction energy in kcal/mol
COC(=O)ON | CON.O=C=O | 68.3 ± 0.5 | -3.5 ± 0.4
C=CC(C(=O)O)c1ccccc1 | C=CCc1ccccc1.O=C=O | 74.7 ± 0.5 | -6.2 ± 0.5
N#C/C=C\CC(=O)O | C/C=C\C#N.O=C=O | 75.2 ± 0.6 | -7.0 ± 0.6
NCC(CC(=O)O)c1ccccc1 | CC(CN)c1ccccc1.O=C=O | 80.7 ± 0.9 | -4.7 ± 0.9
O=C(O)C(Cl)c1ccccc1 | ClCc1ccccc1.O=C=O | 75.0 ± 0.8 | -9.0 ± 0.8
O=C(O)C([SiH3])c1ccccc1 | O=C=O.[SiH3]Cc1ccccc1 | 71.2 ± 0.8 | -5.7 ± 0.8